Lowest calculated barriers found (gas phase, electronic energies; products apart; closed-shell steps only)

reactant: C[C@@H]1CC=C(O)[C@@]1(C)S
product: C[C@@H]1CC[C@@]2(O)S[C@@]12C
barrier: 46.0 ± 0.6 kcal/mol
reaction energy: -3.9 ± 0.6 kcal/mol

reactant: C[C@@H]1CC=C(O)[C@@]1(C)S
product: CC1=C(O)C=CC1C.S
barrier: 47.9 ± 0.6 kcal/mol
reaction energy: +18.3 ± 0.6 kcal/mol

reactant: C[C@@H]1CC=C(O)[C@@]1(C)S
product: C=C1C(O)=CCC1C.S
barrier: 57.7 ± 2.1 kcal/mol
reaction energy: +19.1 ± 0.7 kcal/mol

reactant: C[C@@H]1CC=C(O)[C@@]1(C)S
product: C[C@@H]1CCC(=O)[C@@]1(C)S
barrier: 66.4 ± 0.6 kcal/mol
reaction energy: -11.2 ± 0.6 kcal/mol

reactant: C[C@@H]1CC=C(O)[C@@]1(C)S
product: CCC/C=C(/O)C(C)=S
barrier: 70.2 ± 0.6 kcal/mol
reaction energy: +12.2 ± 0.7 kcal/mol

reactant: C[C@@H]1CC=C(O)[C@@]1(C)S
product: C.CC1C=CC(O)=C1S
barrier: 76.3 ± 0.6 kcal/mol
reaction energy: +14.6 ± 0.6 kcal/mol

reactant: C/C=C(\CC)[Si](C)(O)OPC
product: C/C=C\CC.CPO[Si](C)=O
barrier: 58.7 ± 0.8 kcal/mol
reaction energy: +41.4 ± 0.8 kcal/mol

reactant: C/C=C(\CC)[Si](C)(O)OPC
product: C.C/C=C(\CC)[Si](=O)OPC
barrier: 66.2 ± 0.8 kcal/mol
reaction energy: +36.5 ± 0.8 kcal/mol

reactant: C/C=C(\CC)[Si](C)(O)OPC
product: CCC1(CC)C[Si]1(O)OPC
barrier: 79.7 ± 2.1 kcal/mol
reaction energy: +32.0 ± 0.8 kcal/mol

reactant: C/C=C(\CC)[Si](C)(O)OPC
product: C.C=CC(=C)[Si](C)(O)OPC
barrier: 80.8 ± 0.8 kcal/mol
reaction energy: +19.0 ± 0.8 kcal/mol